Lowest calculated barriers found (electronic energies, gas phase; products apart, ions in contact; closed-shell steps only; ±2 kJ/mol)

**CCOC(C)(F)ON**
- CC(=O)F.CCON: ΔE = 23 kJ/mol, barrier 278 kJ/mol
- C=C.CC(O)(F)ON: ΔE = 57 kJ/mol, barrier 282 kJ/mol
- CC(=O)ON.CCF: ΔE = 5 kJ/mol, barrier 303 kJ/mol
- C=C(F)ON.CCO: ΔE = 140 kJ/mol, barrier 311 kJ/mol

**CC1=C(Br)OCNC1**
- C=C(C)C(=O)Br.C=N: ΔE = 56 kJ/mol, barrier 130 kJ/mol
- C=[NH+]CC(C)=C=O.[Br-]: ΔE = 140 kJ/mol, barrier 157 kJ/mol
- C=NCC(C)C(=O)Br: ΔE = -28 kJ/mol, barrier 179 kJ/mol
- C=C(C)C(Br)OC=N: ΔE = 18 kJ/mol, barrier 331 kJ/mol

**C[C@]1(N)O[C@H](N=O)C=C1P**
- CC(=N)/C(P)=C\C(O)N=O: ΔE = 49 kJ/mol, barrier 208 kJ/mol
- C=C(N)/C(P)=C\C(O)N=O: ΔE = 58 kJ/mol, barrier 216 kJ/mol
- CC1(N)O/C(=N/O)C=C1P: ΔE = -94 kJ/mol, barrier 248 kJ/mol
- C[C@@]12N[C@]1(P)C[C@@H](N=O)O2: ΔE = 76 kJ/mol, barrier 319 kJ/mol